Computed reactions and their energies (gas phase, no zero-point energy; products apart; closed-shell steps only; ±0.03 eV)

Reactions of C=CN1CC12CONP2

| product | reaction energy (eV) | kind |
|---|---|---|
| C/C=N/CC1=PNOC1 | -0.97 |  |
| C1CP2NOCC23CN13 | -1.04 |  |
| C=CN1CC12CO[PH]2=N | -1.30 | [1,2] shift of a group |
| C1=NC23CON[PH]2(C1)C3 | 0.45 |  |
| C/C=N/CC1=CONP1 | -1.04 |  |
| C=CN1CC1(CO)P=N | -1.29 |  |

Reactions of CC(C)=C/C=N\O

| product | reaction energy (eV) | kind |
|---|---|---|
| CC(C)/C=C\N=O | 0.78 | [1,5] hydrogen shift |
| CC1(C)CC=NO1 | -0.45 |  |

Reactions of CC1=C(F)[C@H](O)C[C@]1(S)N=N

| product | reaction energy (eV) | kind |
|---|---|---|
| CC1=C(S)C[C@@H](O)[C@@H]1F.N#N | -2.43 | loss of nitrogen |
| C[C@@]12S[C@]1(N=N)C[C@@H](O)[C@H]2F | -0.23 |  |
| C[C@H]1[C@]2(F)O[C@@H]2C[C@]1(S)N=N | 0.51 |  |

Reactions of CCCC#CNC(N)N

| product | reaction energy (eV) | kind |
|---|---|---|
| CCCC=C=N.N=CN | 0.01 |  |
| CCCC#C/N=C/N.N | 0.24 | loss of ammonia |
| CCCC#CNC=N.N | 0.43 | loss of ammonia |

Reactions of CC[C@]1(N)[C@@H](C)[C@H]1S

| product | reaction energy (eV) | kind |
|---|---|---|
| CCC(=N)C(C)CS | -0.53 |  |
| C/C=C(\N)C(C)CS | -0.41 |  |
| CC.C[C@@H]1C(=N)[C@@H]1S | 1.38 | loss of ethane |

Reactions of C=C=NC(CCCl)OCC

| product | reaction energy (eV) | kind |
|---|---|---|
| CC#N.CCO/C=C/CCl | -0.29 |  |
| C=C/N=C/CCCl.CC=O | 0.04 | loss of acetaldehyde |
| C=C/N=C/OCC.C=CCl | 0.49 |  |
| C#C/N=C/CCCl.CCO | 1.37 | loss of ethanol |
| C=C.C=C=NC(O)CCCl | 0.84 | loss of ethylene |

Reactions of CC([SiH3])N1CCC1

| product | reaction energy (eV) | kind |
|---|---|---|
| CC([SiH2-])[NH+]1CCC1 | 1.77 | [1,3] hydrogen shift |
| C1CNC1.C=C[SiH3] | 0.94 |  |

Reactions of C=CC(=C)OC(=O)Br

| product | reaction energy (eV) | kind |
|---|---|---|
| O=C(Br)OC1=CCC1 | 0.31 | ring closure (ring of 4) |
| C=C=CCOC(=O)Br | 0.55 | [3,3] sigmatropic shift |
| C=C=C=C.O=C(O)Br | 1.57 |  |
| C=C1CC1OC(=O)Br | 0.89 |  |

Reactions of BrC1=NCC12CN2

| product | reaction energy (eV) | kind |
|---|---|---|
| C=N/C(Br)=C1\CN1 | 0.23 | ring opening |
| C=[NH+][C-]1CN=C1Br | 0.84 | ring opening |
| C=N/C(Br)=C1/CN1 | 0.49 | ring opening |
| NCC1=CN=C1Br | 0.95 |  |

Reactions of CC(C)CC(C)(C=N)C=O

| product | reaction energy (eV) | kind |
|---|---|---|
| C#N.C/C(=C/O)CC(C)C | 0.65 | loss of hydrogen cyanide |
| C/C(C=N)=C/C(C)C.C=O | 1.09 | loss of formaldehyde |
| CC(=C=O)C=N.CC(C)C | 0.68 |  |
| C=O.CC(=C=N)CC(C)C | 1.50 | loss of formaldehyde |
| C/C(C=O)=C\C(C)C.C=N | 0.90 |  |

Reactions of C=C(C=N)SC(=O)F

| product | reaction energy (eV) | kind |
|---|---|---|
| O=C(F)SC1=CNC1 | 0.74 | ring closure (ring of 4) |
| N=CC(=S)CC(=O)F | -0.18 | [1,3] shift of a group |
| FC12NC=C(CO1)S2 | 2.78 |  |
| C=C=C=N.OC(F)=S | 2.31 |  |
| C#N.C=CSC(=O)F | 0.46 | loss of hydrogen cyanide |

Reactions of C[C@H]1[C@H](CS)CC[C@@H]1N

| product | reaction energy (eV) | kind |
|---|---|---|
| CC1=CCCC1CS.N | 0.49 | loss of ammonia |
| C=C1CC[C@H](N)[C@H]1C.S | 0.83 | loss of hydrogen sulfide |
| C[C@@H]1C=CC[C@H]1CS.N | 0.62 | loss of ammonia |
| CC[C@@H](CS)[C@H](C)C=N | 0.62 |  |
| CCC(CS)CCC=N | 0.59 |  |